Calculated reactions (electronic energies, gas phase; relative to separate molecules; closed-shell steps only; from a machine-learned potential)

From N.O=[N+]([O-])c1ccccc1
→ Nc1ccccc1.O=NO: barrier 196 ± 3 kJ/mol
→ N[C@@H]1C=C[C@@H]([N+](=O)[O-])C=C1: barrier 222 ± 3 kJ/mol
→ N[N+]([O-])(O)c1ccccc1: barrier 241 ± 3 kJ/mol
→ NC1CC=CC=C1[N+](=O)[O-]: barrier 269 ± 3 kJ/mol

From N#CC1(CN)CC1
→ C=C(C#N)CCN: barrier 264 ± 2 kJ/mol
→ C=N.N=C=C1CC1: barrier 282 ± 2 kJ/mol
→ [C]1NNCC12CC2: barrier 364 ± 2 kJ/mol
→ N=C1NCC12CC2: barrier 391 ± 2 kJ/mol
→ N=C1[C@H]2C[C@]12CN: barrier 457 ± 2 kJ/mol

From COCc1ccc(C2CCC2)cc1
→ C=C1C=CC(C2CCC2)=CC1.C=O: barrier 272 ± 2 kJ/mol
→ C=O.Cc1ccc(C2CCC2)cc1: barrier 325 ± 9 kJ/mol

From C=NC(=O)Cc1ccc(N)cc1
→ C=NC(=O)CC1=CCC(=N)C=C1: barrier 342 ± 4 kJ/mol
→ Nc1ccc2c(c1)CN=C(O)C2: barrier 344 ± 4 kJ/mol
→ NC1=CC=C2CC3=NC[C@H]1[C@H]2O3: barrier 351 ± 4 kJ/mol

From CC(=O)[NH+]1CC1CC#N
→ CC1=[NH+]C(CC#N)CO1: barrier 150 ± 3 kJ/mol
→ C=C(CC#N)/[NH+]=C(/C)O: barrier 177 ± 3 kJ/mol
→ C/C(O)=[N+]1\CC1CC#N: barrier 184 ± 3 kJ/mol
→ C=C(O)[NH+]1CC1CC#N: barrier 326 ± 3 kJ/mol
→ C=C=N.CC(=O)[NH+]1C=C1: barrier 375 ± 3 kJ/mol

From N[C@H]1C[C@H](S)C(O)=C1O
→ NC1=C(O)C(O)=CC1.S: barrier 185 ± 3 kJ/mol
→ N.OC1=CCC(S)=C1O: barrier 234 ± 3 kJ/mol
→ N.O=C1C(O)=CCC1S: barrier 266 ± 3 kJ/mol
→ N.OC1=C(O)C(S)C=C1: barrier 279 ± 3 kJ/mol
→ N[C@H]1C[C@H](S)C(=O)[C@@H]1O: barrier 287 ± 3 kJ/mol
→ NC(/C=C\S)/C(O)=C/O: barrier 413 ± 9 kJ/mol
→ N=CCC(S)/C(O)=C/O: barrier 438 ± 3 kJ/mol

From O=C(CC(F)(F)F)/N=C/CCO
→ C=CNC(=O)CC(F)(F)F.C=O: barrier 163 ± 4 kJ/mol
→ O/C(CC(F)(F)F)=N\[C@H]1C[C@@H]1O: barrier 207 ± 4 kJ/mol
→ OCC/C=N/C(O)=C\C(F)(F)F: barrier 262 ± 4 kJ/mol
→ C=C(F)F.O=C=NC(F)CCO: barrier 288 ± 4 kJ/mol
→ C[C@H]1N=C(CC(F)(F)F)O[C@@H]1O: barrier 317 ± 4 kJ/mol
→ C/C=N/C(=O)CC(F)(F)F.C=O: barrier 387 ± 4 kJ/mol

From C/C=N/SC.COC(Br)ON
→ CO[C@H](Br)ON[C@@H](C)NSC: barrier 207 ± 3 kJ/mol
→ CSN(C)[C@H](C)O[C@H](Br)ON: barrier 304 ± 3 kJ/mol
→ CO[C@](Br)(ON)[C@@H](C)NSC: barrier 357 ± 3 kJ/mol

From NC(=O)c1cccc(Cl)c1
→ N=C(O)c1cccc(Cl)c1: barrier 189 ± 3 kJ/mol
→ Clc1ccccc1.N=C=O: barrier 342 ± 3 kJ/mol
→ Nc1cccc(Cl)c1.[C-]#[O+]: barrier 432 ± 3 kJ/mol
→ O=C1NC12C=CCC(Cl)=C2: barrier 441 ± 3 kJ/mol

From CC(=O)Cc1cccc(C(F)F)c1
→ C/C(O)=C\c1cccc(C(F)F)c1: barrier 269 ± 4 kJ/mol
→ CC1=C[C@H]2C=C(C(F)F)C=C[C@H]2O1: barrier 328 ± 9 kJ/mol
→ C.O=C=Cc1cccc(C(F)F)c1: barrier 378 ± 4 kJ/mol

From CC12CNSC1=N2
→ C=N.CC1=NC1=S: barrier 142 ± 2 kJ/mol
→ C=C1CNSC1=N: barrier 154 ± 9 kJ/mol

From CSP1CCS1.N[C@H]1[C@H]2CON12
→ CSP1CCS[C@@H](N)[C@H]2CON21: barrier 131 ± 4 kJ/mol